Lowest calculated barriers found (gas phase, no zero-point energy; products apart; ±0.6 kcal/mol)

reaction, barrier, reaction energy (kcal/mol)
C[C@@H]1C[C@@H](CO)[SiH2]CO1>>C=CCC(C)OC[SiH2]O  38  -18
C[C@@H]1C[C@@H](CO)[SiH2]CO1>>C[C@@H]1C[C@@H](CO)[Si@@H](C)O1  61  -46
C[C@@H]1C[C@@H](CO)[SiH2]CO1>>C=C1CC(C)OC[SiH2]1.O  67  9
C[C@@H]1C[C@@H](CO)[SiH2]CO1>>C[C@@H]1C[C@@H](CO)[SiH-]C[OH+]1  70  70
C[C@@H]1C[C@@H](CO)[SiH2]CO1>>C=CCC(CO)[SiH2]CO  70  13
C[C@@H]1C[C@@H](CO)[SiH2]CO1>>C/C=C/C(CO)[SiH2]CO  75  12
C[C@@H]1C[C@@H](CO)[SiH2]CO1>>C=O.CC1CC[SiH2]CO1  88  18